Calculated start, saddle point and product (gas phase, electronic energies; ±2 kJ/mol)

CCC=C=C(C=O)NC → CCC#C/C(=C\O)NC ([1,5] hydrogen shift)

Reactant (Å):
C 2.73 0.66 1.78
C 1.22 0.84 1.87
C 0.49 -0.41 1.46
C -0.36 -0.47 0.46
C -1.25 -0.59 -0.50
C -2.69 -0.37 -0.21
O -3.13 0.14 0.79
N -0.97 -1.03 -1.82
C -1.16 0.00 -2.84
H 3.25 1.56 2.12
H 3.06 -0.18 2.39
H 3.03 0.47 0.75
H 0.89 1.67 1.25
H 0.94 1.07 2.90
H 0.69 -1.31 2.02
H -3.36 -0.75 -1.01
H -0.03 -1.40 -1.86
H -2.20 0.34 -2.82
H -0.96 -0.43 -3.82
H -0.52 0.87 -2.69

Transition state (Å), 178 kJ/mol above it:
C 2.51 0.71 2.33
C 1.12 1.19 1.89
C 0.44 0.19 1.03
C 0.12 -0.06 -0.18
C -0.99 -0.54 -0.84
C -2.00 -0.83 0.11
O -1.92 -0.59 1.35
N -1.06 -1.13 -2.13
C -1.25 -0.16 -3.21
H 2.98 1.45 2.97
H 2.44 -0.23 2.87
H 3.15 0.55 1.46
H 1.21 2.14 1.35
H 0.50 1.37 2.77
H -0.56 -0.46 1.50
H -2.80 -1.48 -0.25
H -0.23 -1.68 -2.31
H -2.21 0.33 -3.07
H -1.27 -0.69 -4.16
H -0.47 0.61 -3.24

Product (Å), at 12 kJ/mol:
C 2.78 0.78 1.68
C 1.45 1.51 1.48
C 0.46 0.69 0.79
C -0.32 -0.03 0.20
C -1.26 -0.88 -0.45
C -2.34 -1.32 0.22
O -2.60 -1.03 1.51
N -1.10 -1.26 -1.82
C -1.04 -0.11 -2.72
H 3.49 1.41 2.21
H 2.63 -0.13 2.26
H 3.21 0.50 0.72
H 1.61 2.43 0.92
H 1.05 1.81 2.45
H -1.90 -0.45 1.83
H -3.07 -1.97 -0.24
H -0.25 -1.80 -1.92
H -2.00 0.40 -2.71
H -0.85 -0.46 -3.74
H -0.26 0.62 -2.46

Changing bonds at start, saddle and product (Å; atoms numbered as listed): C3–H15 1.09, 1.28, 2.82; O7–H15 4.28, 1.38, 0.97


C=C(C(N)=O)C1CO1 → C=C(C(=N)O)C1CO1 ([1,3] hydrogen shift)

Reactant (Å):
C 1.78 1.11 -0.50
O 1.74 -0.32 -0.50
C 0.54 0.41 -0.83
C -0.57 0.30 0.15
C -1.07 1.36 0.79
C -1.20 -1.04 0.40
N -0.51 -2.10 -0.10
O -2.26 -1.16 0.99
H 1.88 1.56 0.48
H 2.37 1.54 -1.30
H 0.27 0.32 -1.87
H -1.91 1.23 1.46
H -0.66 2.35 0.64
H -0.84 -3.01 0.16
H 0.47 -2.00 -0.30

Transition state (Å), 195 kJ/mol above it:
C 1.82 1.21 -0.48
O 1.84 -0.22 -0.50
C 0.62 0.45 -0.84
C -0.50 0.27 0.11
C -1.08 1.28 0.77
C -1.00 -1.10 0.30
N -0.46 -2.21 -0.11
O -2.09 -1.40 0.93
H 1.88 1.65 0.51
H 2.40 1.69 -1.26
H 0.37 0.37 -1.89
H -1.92 1.09 1.43
H -0.73 2.30 0.65
H -1.56 -2.55 0.55
H 0.46 -2.28 -0.52

Product (Å), at 52 kJ/mol:
C 1.84 1.23 -0.47
O 1.96 -0.20 -0.45
C 0.70 0.39 -0.83
C -0.43 0.17 0.11
C -0.98 1.17 0.81
C -0.95 -1.21 0.19
N -0.43 -2.26 -0.29
O -2.12 -1.30 0.87
H 1.87 1.69 0.50
H 2.41 1.72 -1.25
H 0.47 0.26 -1.88
H -1.82 0.99 1.46
H -0.59 2.18 0.73
H -2.34 -2.24 0.88
H 0.46 -2.05 -0.73

Bond lengths, start to saddle to product (Å; atoms in order): N7–H14 1.00, 1.32, 2.24; O8–H14 2.47, 1.32, 0.96